Lowest calculated barriers found (gas phase, electronic energies; products apart; closed-shell steps only; from a machine-learned potential)

reaction, reaction energy, barrier (kJ/mol)
CCP1C=C[C@H](C)[C@H]1O >> CCP/C=C\C(C)C=O  55 ± 3  207 ± 3
CCP1C=C[C@H](C)[C@H]1O >> C=C.C[C@H]1CC=P[C@@H]1O  122 ± 3  224 ± 3
CCP1C=C[C@H](C)[C@H]1O >> CC.CC1=CC=PC1O  81 ± 3  262 ± 3
CCP1C=C[C@H](C)[C@H]1O >> CCP1=CC=C(C)C=1.O  5 ± 3  276 ± 3
CCP1C=C[C@H](C)[C@H]1O >> C/C=C\CP(C=O)CC  44 ± 3  297 ± 3
CCP1C=C[C@H](C)[C@H]1O >> C[C@H]1[C@@H]2CCP(C2)[C@@H]1O  -63 ± 3  396 ± 3
C=C(C)C(=O)/C=C/C(O)c1ccc(N)cc1 >> C=C(C)C(=O)/C=C/C(O)C1=CCC(=N)C=C1  121 ± 5  386 ± 5
CCOC1OC(=O)N=C1C=O >> CCOC(=O)C(C=O)N=C=O  -60 ± 3  195 ± 3
CCOC1OC(=O)N=C1C=O >> CCOC(=O)N=C(C=O)C=O  30 ± 3  254 ± 3
CCOC1OC(=O)N=C1C=O >> CCO[C@H]1OC(=O)N2C(=O)[C@H]12  79 ± 3  271 ± 3
CCOC1OC(=O)N=C1C=O >> CCOc1oc(O)nc1C=O  14 ± 3  424 ± 3
CC(N)P(C)C=O >> C/P=C\O.CC=N  109 ± 2  167 ± 2
CC(N)P(C)C=O >> C/P=C(/C)N.C=O  90 ± 2  215 ± 2
CC(N)P(C)C=O >> CC=P(C)(N)C=O  69 ± 2  293 ± 2
CC(N)P(C)C=O >> C=CP(C)C=O.N  68 ± 2  300 ± 2